Isomers, calculated energies in kcal/mol (electronic energies, gas phase; best shapes found; from a machine-learned potential, ±0.6 kcal/mol)

| isomer | energy |
|---|---|
| CN/C(C)=C/N=C(/C)S | 0.0 |
| C/N=C(C)/C=N/C(C)S | 4.3 |
| C=N/C(C)=C/NC(C)S | 10.3 |
| CNC(C)=C=NC(C)S | 22.9 |